Reactions found by calculation (electronic energies, gas phase; products apart; from a machine-learned potential)

reactant: CC(N)C(=[C:1]=S)[O:2][CH2:3][NH2:4]
product: CC(N)C([CH:1]=S)=[O:2].[CH2:3]=[NH:4]
bonds: broken O2–C3, N4–H5; formed C1–H5
barrier: 36.1 ± 0.6 kcal/mol
reaction energy: 5.7 ± 0.7 kcal/mol

reactant: CC(N)C(=C=S)[O:1][CH2:2][NH2:3]
product: CC(N)C(=C=S)[OH:1].[CH2:2]=[NH:3]
bonds: broken O1–C2, N3–H4; formed O1–H4
barrier: 48.8 ± 0.7 kcal/mol
reaction energy: 18.2 ± 0.6 kcal/mol

reactant: CC(N)[C:1](=C=[S:2])[O:3][CH2:4]N
product: CC(N)[C:1]#C[SH:2].N[CH:4]=[O:3]
bonds: broken C1–O3, C4–H5; formed S2–H5
barrier: 50.0 ± 0.7 kcal/mol
reaction energy: 1.6 ± 0.6 kcal/mol

reactant: NCO[C:2](C(N)[CH3:1])=[C:3]=S
product: NCO[C@@:2]1([CH:3]=S)[C@H](N)[CH2:1]1
bonds: broken C1–H4; formed C1–C2, C3–H4
barrier: 50.5 ± 2.1 kcal/mol
reaction energy: 4.8 ± 0.6 kcal/mol

* * *

reactant: C[BH-]([NH+]1C[N:3]2[CH2:2][CH:1]1[O:4]2)C(N)(N)Cl
product: C[BH-]([NH+](C[N:3]=[CH2:2])[CH:1]=[O:4])C(N)(N)Cl
bonds: broken C1–C2, N3–O4
barrier: 28.9 ± 2.2 kcal/mol
reaction energy: -47.4 ± 0.9 kcal/mol

reactant: C[BH-]([NH+]1CN2CC1O2)[C:1](Cl)([NH2:2])[NH2:3]
product: C[BH-]([NH+]1CN2CC1O2)[C:1](Cl)=[NH:2].[NH3:3]
bonds: broken C1–N3, N2–H4; formed N3–H4
barrier: 53.3 ± 0.8 kcal/mol
reaction energy: 7.7 ± 0.8 kcal/mol

reactant: C[BH-:3](C(N)(N)Cl)[NH+:1]1CN2C[CH:2]1O2
product: C[B:3](C(N)(N)Cl)[NH:1]CN1C[CH2:2]O1
bonds: broken N1–C2, B3–H4; formed C2–H4
barrier: 58.4 ± 0.9 kcal/mol
reaction energy: -24.7 ± 0.9 kcal/mol

* * *

reactant: CCB(C=[CH2:1])[CH2:2]OCCO
product: CC[B-](=C/[CH3:1])/[CH:2]=[O+]/CCO
bonds: broken C2–H3; formed C1–H3
barrier: 54.7 ± 0.7 kcal/mol
reaction energy: 22.7 ± 0.7 kcal/mol

reactant: C=CB(CC)CO[CH2:1][CH2:2][OH:3]
product: C=CB(CC)CO[CH:1]=[CH2:2].[OH2:3]
bonds: broken C1–H4, C2–O3; formed O3–H4
barrier: 78.5 ± 0.7 kcal/mol
reaction energy: 8.5 ± 0.7 kcal/mol

reactant: OCCOCB(C[CH3:3])[CH:2]=[CH2:1]
product: OCCOCB1C[CH2:3][CH2:1][CH2:2]1
bonds: broken C3–H4; formed C1–C3, C2–H4
barrier: 89.0 ± 0.7 kcal/mol
reaction energy: -14.7 ± 0.7 kcal/mol

reactant: C=CB(CC)CO[CH2:1][CH2:2][OH:3]
product: C=CB(CC)CO[CH:1]([CH3:2])[OH:3]
bonds: broken C1–H4, C2–O3; formed C1–O3, C2–H4
barrier: 96.5 ± 0.7 kcal/mol
reaction energy: -10.2 ± 0.7 kcal/mol